Substituent effects on [R]CC(N)=O with vinyl alcohol (addition), calculated (gas phase, electronic energies; relative to separate molecules; closed-shell steps only; lowest routes found; machine-learned potential, ±0.6 kcal/mol)

R = acetamido: C=CO.CC(=O)NCC(N)=O → CC(=O)NCC(=O)NCCO

| R | barrier (kcal/mol) | reaction energy (kcal/mol) |
|---|---|---|
| chloromethyl | 78.6 | -17.7 |
| carboxymethyl | 78.1 | -14.2 |
| acetamido | 80.7 | -18.0 |
| H | 74.9 | -17.9 |
| hydroxy | 77.5 | -16.2 |
| silyl | 66.4 | -17.5 |